Calculated reactions (electronic energies, gas phase; relative to separate molecules; closed-shell steps only)

reaction, barrier (kcal/mol)
BNSSC(CS)CCl >> BNSSCC(S)CCl  61 ± 1
BNSSC(CS)CCl >> BNSSC(=C)CS.Cl  62 ± 1
BNSSC(CS)CCl >> BNSS.SC/C=C\Cl  64 ± 1
BNSSC(CS)CCl >> NBSSC(CS)CCl  66 ± 2
BNSSC(CS)CCl >> CC(CS)SSNBCl  67 ± 1
BNSSC(CS)CCl >> BNSSC(=C)CCl.S  76 ± 1
BNSSC(CS)CCl >> BN=S.SCC(S)CCl  88 ± 2
BNSSC(CS)CCl >> BNSSCCCl.C=S  91 ± 1
N[C@@]12CC[C@]1(Br)C2 >> C=C1CCC1=[NH2+].[Br-]  27 ± 1
N[C@@]12CC[C@]1(Br)C2 >> C=C(N)CC(=C)Br  39 ± 1
N[C@@]12CC[C@]1(Br)C2 >> N=C1CCC(Br)C1  47 ± 1
N[C@@]12CC[C@]1(Br)C2 >> NC1CC=C(Br)C1  53 ± 1
N[C@@]12CC[C@]1(Br)C2 >> NC1=C(Br)CCC1  70 ± 2
N[C@@]12CC[C@]1(Br)C2 >> CCC1(Br)CC1=N  97 ± 1
B[C@@H]1CC[C@H]1C#N >> BC1(C#N)CCC1  28 ± 1
B[C@@H]1CC[C@H]1C#N >> B1N=C[C@@H]2CC[C@@H]12  100 ± 1
CC(Cl)C1=CNO1.N#CN=C=O >> C[C@@H](Cl)[C@@]1(/C(O)=N\C#N)C=NO1  27 ± 1
CC(Cl)C1=CNO1.N#CN=C=O >> CC(Cl)C1=CN(/C(O)=N\C#N)O1  27 ± 1
CC(Cl)C1=CNO1.N#CN=C=O >> C[C@@H](Cl)[C@@]1(/N=C/N=C=O)C=NO1  37 ± 1
CC(Cl)C1=CNO1.N#CN=C=O >> C[C@@H](Cl)[C@@]1(N(C#N)C=O)C=NO1  53 ± 1